Lowest calculated barriers found (gas phase, electronic energies; reactants and products apart; closed-shell steps only)

{
  "reactant": "CN(C)C(=N)F.O=COC1CN1",
  "reactions_kj_mol": [
    {
      "product": "CN(C)/C(F)=N/[C@@H](O)O[C@@H]1CN1",
      "barrier": 185,
      "reaction_energy": 1,
      "error": 4,
      "type": "addition"
    }
  ]
}

---

{
  "reactant": "CCOP1CC1.CNC#CC=S",
  "reactions_kj_mol": [
    {
      "product": "CCC(=C=NC)C=S.OP1CC1",
      "barrier": 296,
      "reaction_energy": -119,
      "error": 4
    }
  ]
}

---

{
  "reactant": "FC1(F)[C@@H]2C=C(S)[C@@]21F",
  "reactions_kj_mol": [
    {
      "product": "FC1=C(S)C=CC1(F)F",
      "barrier": 78,
      "reaction_energy": -183,
      "error": 9,
      "type": "ring opening"
    },
    {
      "product": "FC(F)=C1CC(S)=C1F",
      "barrier": 260,
      "reaction_energy": -89,
      "error": 3
    }
  ]
}

---

{
  "reactant": "C=C(Br)OC(C)C",
  "reactions_kj_mol": [
    {
      "product": "C=CC.CC(=O)Br",
      "barrier": 159,
      "reaction_energy": -8,
      "error": 2,
      "type": "loss of propene"
    },
    {
      "product": "Br.C#COC(C)C",
      "barrier": 216,
      "reaction_energy": 169,
      "error": 2,
      "type": "loss of hydrogen bromide"
    },
    {
      "product": "C=C=O.CC(C)Br",
      "barrier": 247,
      "reaction_energy": 16,
      "error": 2,
      "type": "loss of ketene"
    },
    {
      "product": "C#CBr.CC(C)O",
      "barrier": 337,
      "reaction_energy": 168,
      "error": 2
    },
    {
      "product": "C[CH-]/[O+]=C(/Br)CC",
      "barrier": 374,
      "reaction_energy": 211,
      "error": 2,
      "type": "[1,4] shift of a group"
    }
  ]
}

---

{
  "reactant": "C=C1CBN1",
  "reactions_kj_mol": [
    {
      "product": "B=N.C=C=C",
      "barrier": 238,
      "reaction_energy": 156,
      "error": 1,
      "type": "retro-[2+2] cycloaddition"
    },
    {
      "product": "CC12CB1N2",
      "barrier": 280,
      "reaction_energy": 215,
      "error": 2
    },
    {
      "product": "C=C1C=[BH-][NH2+]1",
      "barrier": 339,
      "reaction_energy": 124,
      "error": 2
    },
    {
      "product": "B=NC(=C)C",
      "barrier": 356,
      "reaction_energy": -1,
      "error": 2
    }
  ]
}

---

{
  "reactant": "C[C@@H]1[C@@H](C)[C@]2(C)C[C@H]12",
  "reactions_kj_mol": [
    {
      "product": "C=C(C)C1[C@H](C)[C@H]1C",
      "barrier": 264,
      "reaction_energy": -22,
      "error": 8
    },
    {
      "product": "C=C1CC[C@H](C)[C@H]1C",
      "barrier": 265,
      "reaction_energy": -110,
      "error": 8
    },
    {
      "product": "C/C=C\\C/C(C)=C/C",
      "barrier": 286,
      "reaction_energy": -41,
      "error": 9
    },
    {
      "product": "C=CC(C)C1(C)CC1",
      "barrier": 410,
      "reaction_energy": -10,
      "error": 2
    }
  ]
}

---

{
  "reactant": "C=CC(=C/C)/C(O)=N/C#CC",
  "reactions_kj_mol": [
    {
      "product": "C=C/C(=C/C)C(=O)N=C=CC",
      "barrier": 106,
      "reaction_energy": -37,
      "error": 3,
      "type": "[1,5] hydrogen shift"
    },
    {
      "product": "CC#C/N=C1\\OCC\\C1=C\\C",
      "barrier": 320,
      "reaction_energy": -28,
      "error": 3
    }
  ]
}

---

{
  "reactant": "CCN/C=N\\N1CS1",
  "reactions_kj_mol": [
    {
      "product": "CCNC/N=N\\C=S",
      "barrier": 140,
      "reaction_energy": 4,
      "error": 2
    }
  ]
}